Isomers by computed energy, kJ/mol (gas phase, electronic energies; best shapes found)

CSC(=O)/C=C/NBN < C/C(=C\NBN)C(O)=S < CS/C(O)=C\C=N\[BH-]=[NH2+] < CSC(O)=C=CNBN < CS/C(O)=C\C=[NH+]\[BH-]=N
0, 2 ± 3, 124 ± 3, 166 ± 3, 255 ± 3

CC1=CCC(C[BH2-][NH3+])=C1 < BCC1(N)C=C(C)CC1 < C[C@@H]1CC[C@@]2(N)CB[C@@H]12 < BCC(=N)/C=C(/C)CC < BC[C@@]12CC[C@@H](C)[C@@H]1N2
0, 76 ± 3, 78 ± 3, 115 ± 3, 120 ± 3

CC1=CC[C@@H](C)[C@@]1(C)O < C[C@@H]1CC[C@]2(C)O[C@]12C < C/C=C/CC(C)C(C)=O < CCC/C=C(/C)C(C)=O
0, 26 ± 2, 28 ± 2, 29 ± 2

C=C1CC(CC(=O)OC)O1 < C#CCC(O)CC(=O)OC < C#CCC(O)/C=C(\O)OC < CO[C@@]1(O)C=C=C[C@H](O)C1 < CO[C@@H]1C[C@@H](O)C=C=CO1
0, 26 ± 2, 133 ± 2, 180 ± 2, 181 ± 2

CC[C@@H]1C[SiH2][C@@H](N)C1 < C/C=C/CC(N)[SiH2]C < C=C(CC)C[SiH2][CH-][NH3+] < CCC(C[SiH2-])CC=[NH2+] < CC[C@H]1[CH-][C@H]([NH3+])[SiH2]C1
0, 53 ± 2, 281 ± 2, 287 ± 9, 325 ± 2

OCC(O)Cc1cccs1 < O[C@@H]1CO[C@]2(CC=CS2)C1 < OC[C@@H]1C[C@@]2(CC=CS2)O1
0, 47 ± 3, 113 ± 3